Computed activation energies (gas phase, no zero-point energy; closed-shell steps only; from a machine-learned potential)

{"reactant": "NCC#CC(N)CO", "reactions_kcal_mol": [{"product": "C=O.NC=C=CCN", "barrier": 50.4, "error": 0.6, "type": "loss of formaldehyde"}, {"product": "C#CC(N)CO.C=N", "barrier": 70.8, "error": 0.6}, {"product": "C#CCN.N=CCO", "barrier": 73.2, "error": 0.6}, {"product": "NC/C=C1/OCC1N", "barrier": 81.7, "error": 0.6}, {"product": "C=O.NCC#CCN", "barrier": 96.0, "error": 0.6, "type": "loss of formaldehyde"}]}

* * *

{"reactant": "C/C(=C1/OCSS1)C(O)S", "reactions_kcal_mol": [{"product": "C/C(C=O)=C1/OCSS1.S", "barrier": 36.4, "error": 0.7, "type": "loss of hydrogen sulfide"}, {"product": "C/C(=C/O)C1(S)OCSS1", "barrier": 38.1, "error": 0.7, "type": "[1,3] shift of a group"}, {"product": "C/C(C=S)=C1/OCSS1.O", "barrier": 38.8, "error": 0.7, "type": "loss of water"}, {"product": "C=S.C[C@]1([C@H](O)S)SC1=O", "barrier": 51.3, "error": 0.7}, {"product": "C[C@]1([C@@H](O)S)SCOC1=S", "barrier": 55.2, "error": 2.1, "type": "[1,3] shift of a group"}, {"product": "C[C@H](C(=S)OC=S)[C@@H](O)S", "barrier": 62.2, "error": 2.1}, {"product": "C[C@]1([C@@H]2OCSS2)S[C@@H]1O", "barrier": 62.9, "error": 0.7}, {"product": "C=C(C(=S)OCS)C(O)S", "barrier": 73.9, "error": 0.7}, {"product": "C/C(=C/S)C(=S)OCSO", "barrier": 76.9, "error": 2.1}]}

* * *

{"reactant": "CSOCN", "reactions_kcal_mol": [{"product": "C=N.CSO", "barrier": 47.7, "error": 0.4}, {"product": "C=O.CSN", "barrier": 50.8, "error": 0.4, "type": "loss of formaldehyde"}, {"product": "C=S.NCO", "barrier": 56.0, "error": 0.3}]}

* * *

{"reactant": "CC(CS)C(=S)Br", "reactions_kcal_mol": [{"product": "Br.CC1CSC1=S", "barrier": 35.9, "error": 0.5, "type": "loss of hydrogen bromide"}, {"product": "CC1CS[SH+][C-]1Br", "barrier": 39.9, "error": 0.5}, {"product": "C[C@H]1CS[C@]1(S)Br", "barrier": 40.8, "error": 0.5}, {"product": "C/C=C(\\S)Br.C=S", "barrier": 41.6, "error": 0.5}, {"product": "C/C(CS)=C(/S)Br", "barrier": 62.2, "error": 0.5, "type": "[1,3] hydrogen shift"}, {"product": "C/C=C(\\Br)SSC", "barrier": 77.0, "error": 0.5}, {"product": "CSC(C)C(=S)Br", "barrier": 81.2, "error": 0.5}]}

* * *

{"reactant": "C=C1[C@H](C(=O)F)[C@H]1C", "reactions_kcal_mol": [{"product": "CC1C/C1=C/C(=O)F", "barrier": 41.4, "error": 2.1, "type": "[1,3] shift of a group"}, {"product": "C#CC(C)/C=C(/O)F", "barrier": 63.8, "error": 0.6}, {"product": "C=CC(=C)/C=C(/O)F", "barrier": 66.8, "error": 0.6}, {"product": "C=C1/C(=C(\\O)F)C1C", "barrier": 79.9, "error": 0.6, "type": "[1,3] hydrogen shift"}]}

* * *

{"reactant": "C=NN(C)C(C)(Cl)C#CCC", "reactions_kcal_mol": [{"product": "C=NN=C.CCC=C=C(C)Cl", "barrier": 54.5, "error": 0.8}]}